Easiest reactions found, calculated (electronic energies, gas phase; reactants and products apart; closed-shell steps only; from a machine-learned potential)

Reactions of C/C(CN)=N\O.C1N[C@@H]2S[C@@H]2O1
  C[C@@](CN)(NO)N1CO[C@H]2S[C@H]21   ΔE -29 ± 4 kJ/mol, activation energy 210 ± 4 kJ/mol

* * *

Reactions of C/N=C1/CPC=C1C
  CNC1=C(C)C=PC1   ΔE -30 ± 2 kJ/mol, activation energy 240 ± 2 kJ/mol
  C=[NH+][C-]1CPC=C1C   ΔE +90 ± 2 kJ/mol, activation energy 292 ± 2 kJ/mol
  CN=C=C(C)C1CP1   ΔE +111 ± 2 kJ/mol, activation energy 336 ± 9 kJ/mol

* * *

Reactions of CC1=C=C(O)OCC1N
  CC1=CC(=O)OCC1N   ΔE -242 ± 3 kJ/mol, activation energy 67 ± 3 kJ/mol
  C=CN.CC#CC(=O)O   ΔE -50 ± 3 kJ/mol, activation energy 135 ± 3 kJ/mol
  CC(=C=C=O)C(N)CO   ΔE -60 ± 3 kJ/mol, activation energy 190 ± 3 kJ/mol
  C/C(C#CO)=C\N.C=O   ΔE +90 ± 3 kJ/mol, activation energy 196 ± 3 kJ/mol
  CC1=C[C@@]2(O)N[C@@H]1CO2   ΔE -146 ± 3 kJ/mol, activation energy 239 ± 3 kJ/mol
  C[C@@H](C#CO)[C@H](N)C=O   ΔE -11 ± 3 kJ/mol, activation energy 244 ± 3 kJ/mol